Computed barriers and reaction energies (gas phase, no zero-point energy; relative to separate molecules; from a machine-learned potential, ±0.03 eV)

CC1C(=[O:2])C=[N:1]1.CC1O[SiH2:3]S1>>C[C@H]1O[Si@@H:3]([O:2]C2=C[NH:1][C@@H]2C)S1
broken Si3–H4; formed N1–H4, O2–Si3
barrier 2.25 eV   reaction energy -1.74 eV